Easiest reactions found, calculated (gas phase, electronic energies; reactants and products apart; closed-shell steps only; from a machine-learned potential)

**CC(C)(S)C1(C=O)CCC1=O**
→ CC(C)=S.O=C1CC/C1=C\O: activation energy 38.8 ± 0.8 kcal/mol, reaction energy 25.4 ± 0.8 kcal/mol
→ CC1(C)S[C@@]2(O)CC[C@@]12C=O: activation energy 47.4 ± 0.8 kcal/mol, reaction energy 7.8 ± 0.8 kcal/mol
→ C=C(C)C1(C=O)CCC1=O.S: activation energy 64.2 ± 0.8 kcal/mol, reaction energy 20.5 ± 0.8 kcal/mol
→ CCC1(C=O)C(=O)SC1(C)C: activation energy 64.4 ± 0.8 kcal/mol, reaction energy -14.7 ± 0.8 kcal/mol
→ CC(C)=S.O=CC1CCC1=O: activation energy 76.4 ± 0.8 kcal/mol, reaction energy 20.9 ± 0.8 kcal/mol
→ CC(C)(S)[C@@]1(C=O)C[C@@H]1C=O: activation energy 76.9 ± 0.8 kcal/mol, reaction energy 9.1 ± 0.8 kcal/mol
→ CC(C)(S)[C@@]1(C=O)C[C@H]1C=O: activation energy 78.6 ± 0.8 kcal/mol, reaction energy 10.6 ± 0.8 kcal/mol

* * *

**C=C(Cl)OCON**
→ C=C1NOCO1.Cl: activation energy 45.5 ± 0.5 kcal/mol, reaction energy 1.2 ± 0.5 kcal/mol
→ CC1(Cl)NOCO1: activation energy 56.0 ± 0.5 kcal/mol, reaction energy -20.8 ± 0.5 kcal/mol
→ C=O.NCC(=O)Cl: activation energy 60.9 ± 2.1 kcal/mol, reaction energy -41.8 ± 0.5 kcal/mol
→ Cl[C-]1C[NH2+]OCO1: activation energy 62.4 ± 0.5 kcal/mol, reaction energy 54.5 ± 0.5 kcal/mol
→ C1NO1.C=C=O.Cl: activation energy 63.8 ± 0.6 kcal/mol, reaction energy 29.9 ± 0.5 kcal/mol

* * *

**CP1CC1(N)F.NCC1=CN1N**
→ CP1C[C@@]1(F)N[C@H]1N=C1CN.N: activation energy 26.5 ± 0.9 kcal/mol, reaction energy -54.8 ± 0.8 kcal/mol